Calculated reaction path (gas phase, electronic energies; ±0.6 kcal/mol)

CC(O)CC[SiH]1CC1 → CC[Si@H]1CC[C@H](C)O1

Start (Å)
C -1.747 -2.609 -0.305
C -0.996 -1.313 -0.087
O -0.793 -0.629 -1.328
C 0.392 -1.524 0.484
C 1.070 -0.210 0.874
Si 1.084 1.160 -0.399
C -0.064 2.586 -0.256
C 1.398 2.858 0.247
H -1.185 -3.252 -0.982
H -2.726 -2.423 -0.745
H -1.890 -3.133 0.640
H -1.563 -0.663 0.591
H -1.568 -0.103 -1.530
H 0.980 -2.042 -0.277
H 0.326 -2.188 1.347
H 0.588 0.207 1.765
H 2.107 -0.401 1.162
H 1.661 0.841 -1.711
H -0.361 3.140 -1.138
H -0.826 2.599 0.514
H 1.959 3.575 -0.338
H 1.489 3.031 1.313

Saddle point (Å), 20.6 kcal/mol above the start
C -1.616 -2.376 -0.511
C -0.839 -1.209 0.049
O -0.496 -0.305 -1.009
C 0.476 -1.596 0.715
C 1.245 -0.307 0.994
Si 0.985 0.863 -0.449
C -0.475 2.258 -0.440
C 0.998 2.628 0.027
H -1.016 -2.897 -1.257
H -2.535 -2.037 -0.983
H -1.872 -3.077 0.284
H -1.456 -0.667 0.777
H -0.813 0.802 -0.817
H 1.034 -2.227 0.019
H 0.289 -2.182 1.616
H 0.867 0.184 1.894
H 2.310 -0.477 1.156
H 1.721 0.655 -1.705
H -0.779 2.795 -1.334
H -1.206 2.401 0.351
H 1.470 3.367 -0.609
H 1.045 2.910 1.072

Product (Å), -57.4 kcal/mol from the start
C -1.251 -2.690 -0.394
C -0.597 -1.520 0.300
O -0.666 -0.371 -0.558
C 0.874 -1.760 0.644
C 1.531 -0.390 0.898
Si 0.627 0.648 -0.373
C -0.831 3.030 -0.843
C 0.089 2.341 0.170
H -0.726 -2.910 -1.322
H -2.289 -2.465 -0.628
H -1.222 -3.574 0.244
H -1.146 -1.284 1.218
H -1.722 2.434 -1.029
H 1.350 -2.240 -0.215
H 0.964 -2.438 1.494
H 1.296 -0.035 1.904
H 2.614 -0.425 0.802
H 1.350 0.773 -1.661
H -0.325 3.172 -1.798
H -1.152 4.010 -0.490
H 0.983 2.949 0.341
H -0.411 2.253 1.138

Bond lengths, start to saddle to product (Å; atoms in order): O3-H13 0.96, 1.17, 3.03; Si6-C7 1.84, 2.02, 2.83; O3-Si6 2.75, 1.97, 1.66; C7-H13 3.33, 1.54, 1.09